Easiest reactions found, calculated (gas phase, electronic energies; reactants and products apart; machine-learned potential)

Start: CC(N)=O.CS

| product | barrier (kJ/mol) | reaction energy (kJ/mol) | kind |
|---|---|---|---|
| CSC(C)(N)O | 137 ± 2 | 11 ± 2 | addition |
| CSC(C)=O.N | 154 ± 2 | 6 ± 2 |  |
| C.CSC(N)=O | 342 ± 2 | -25 ± 2 |  |

---

Start: CC(=O)Nc1ccc(Cl)cc1.CS

| product | barrier (kJ/mol) | reaction energy (kJ/mol) | kind |
|---|---|---|---|
| CSC(C)=O.Nc1ccc(Cl)cc1 | 178 ± 4 | 10 ± 4 |  |
| CSC1CC(Cl)=CC=C1NC(C)=O | 235 ± 4 | 34 ± 4 | addition |
| CSC1(Cl)C=CC(NC(C)=O)=CC1 | 252 ± 9 | 44 ± 4 | addition |
| CS[C@@H]1C=C(Cl)C=C[C@H]1NC(C)=O | 257 ± 4 | 43 ± 4 | addition |